Computed reactions and barriers (gas phase, electronic energies; products apart; closed-shell steps only; from a machine-learned potential)

ClSOc1nocc1[CH:1]1[CH2:2][S:3]1>>ClSOc1nocc1/[CH:1]=[CH:2]/[SH:3]
broken C1–S3, C2–H4; formed S3–H4
reaction energy -0.6 ± 0.8 kcal/mol; barrier 50.5 ± 2.2 kcal/mol

ClSOc1nocc1[CH:1]1[CH2:2][S:3]1>>ClSOc1nocc1[CH2:1][CH:2]=[S:3]
broken C1–S3, C2–H4; formed C1–H4
reaction energy 2.4 ± 0.8 kcal/mol; barrier 52.6 ± 0.8 kcal/mol

ClSOc1[n:1][o:2]c[c:3]1C1CS1>>ClSOC1=[N:1][C@:3]1(C=[O:2])[C@H]1CS1
broken N1–O2; formed N1–C3
reaction energy 13.2 ± 0.8 kcal/mol; barrier 55.1 ± 2.1 kcal/mol

ClSOc1nocc1[CH:1]1[CH2:2][S:3]1>>ClSOc1nocc1[C:1](=[CH2:2])[SH:3]
broken C1–H4, C2–S3; formed S3–H4
reaction energy 0.5 ± 0.8 kcal/mol; barrier 61.5 ± 2.1 kcal/mol

ClSOc1no[cH:1]c1[CH:2]1[CH2:3][S:4]1>>ClSOC1=NO[CH2:1]/C1=[CH:2]\[CH:3]=[S:4]
broken C2–S4, C3–H5; formed C1–H5
reaction energy 12.8 ± 0.8 kcal/mol; barrier 73.4 ± 0.8 kcal/mol

C#[C:1][C:2](CC)(C(C)=C=C)[NH2:3]>>C#[CH:1].C=C=C(C)[C:2](CC)=[NH:3]
broken C1–C2, N3–H4; formed C1–H4
reaction energy 15.2 ± 0.7 kcal/mol; barrier 65.8 ± 0.8 kcal/mol

C=C=C(C)C(CC)([C:2]#[CH:1])[NH2:3]>>C=C=C(C)C1(CC)[C:2](=[CH2:1])[NH:3]1
broken N3–H4; formed C1–H4, C2–N3
reaction energy 2.3 ± 0.7 kcal/mol; barrier 89.1 ± 0.7 kcal/mol

C=C(C)[Si@@H:1](SC)[C@H](C)[NH2:2]>>C=C(C)[Si-:1](SC)C(C)[NH3+:2]
broken Si1–H3; formed N2–H3
reaction energy 39.7 ± 0.6 kcal/mol; barrier 54.8 ± 0.6 kcal/mol

C[C@H](N)[Si@H](S[CH3:3])[C:2](C)=[CH2:1]>>C[C@H](N)[Si@@H]1S[CH2:3][C:2]1(C)[CH3:1]
broken C3–H4; formed C1–H4, C2–C3
reaction energy -6.5 ± 0.6 kcal/mol; barrier 92.0 ± 0.6 kcal/mol

C[C@H](N)[Si@H](S[CH3:3])[C:2](C)=[CH2:1]>>C[C@H](N)[Si@@H]1S[CH2:3][CH2:1][C@H:2]1C
broken C3–H4; formed C1–C3, C2–H4
reaction energy -18.3 ± 0.6 kcal/mol; barrier 93.0 ± 0.7 kcal/mol

CCC[C:2](C#[C:1]C)(CC)[CH2:3][OH:4]>>CCC[C:2](=C=[CH:1]C)CC.[CH2:3]=[O:4]
broken C2–C3, O4–H5; formed C1–H5
reaction energy 19.5 ± 0.5 kcal/mol; barrier 47.4 ± 0.4 kcal/mol

CCCC(CC)(C[OH:3])[C:2]#[C:1]C>>CCCC1(CC)C[O:3]/[C:2]1=[CH:1]/C
broken O3–H4; formed C1–H4, C2–O3
reaction energy -5.9 ± 0.4 kcal/mol; barrier 81.0 ± 0.5 kcal/mol